Calculated reactions, lowest barriers found (electronic energies, gas phase; products apart; closed-shell steps only; ±0.8 kcal/mol)

Reactions of C#CCC(CO)CC(F)(F)F

| product | reaction energy (kcal/mol) | barrier (kcal/mol) | kind |
|---|---|---|---|
| C=C1CC(CC(F)(F)F)CO1 | -27 | 59 |  |
| C=C=C.O/C=C\CC(F)(F)F | 20 | 62 |  |
| C#CCC(=C)CC(F)(F)F.O | 12 | 72 | loss of water |
| C#CCC(C=C(F)F)CO.F | 31 | 75 | loss of hydrogen fluoride |
| FC(F)(F)CC1CC=COC1 | -28 | 80 |  |
| C#CCCCC(F)(F)F.C=O | 19 | 95 | loss of formaldehyde |
| C#CCC(CO)C(F)(F)CF | 14 | 115 |  |